Computed reactions and their energies (electronic energies, gas phase; products apart; ±0.7 kcal/mol)

reaction, reaction energy (kcal/mol)
CC1=C(O)CSC(C)(S)O1 -> CC(=O)C(O)CSC(C)=S | -10
CC1=C(O)CSC(C)(S)O1 -> C=C(O)C(C)=O.CC(=S)S | 7
CC1=C(O)CSC(C)(S)O1 -> CC(=S)O/C(C)=C(/O)CS | 3
CC1=C(O)CSC(C)(S)O1 -> CC(=S)SC/C(O)=C(/C)O | -1
NO/C(CC=C=S)=C(/N)Br -> N=C(Br)C1(ON)CCC1=S | -9
NO/C(CC=C=S)=C(/N)Br -> Br.N=C=C(CC=C=S)ON | 30
CC[Si@H]1[C@H](S)[C@@]1(CN)OC -> CC[SiH2]C(C=S)(CN)OC | -9
CC[Si@H]1[C@H](S)[C@@]1(CN)OC -> CC[SiH]1C(S)=C1CN.CO | 10
CC[Si@H]1[C@H](S)[C@@]1(CN)OC -> CC[Si@@H]1/C(=C/N)[C@H]1S.CO | 12